Calculated reactions, lowest barriers found (gas phase, no zero-point energy; closed-shell steps only)

C[C@]1(N=S)[C@@H](N)[C@@H]1O

| product | barrier (kcal/mol) | reaction energy (kcal/mol) |
|---|---|---|
| C/C(=C/N)N(S)C=O | 32 ± 2 | -41 ± 2 |
| CC(C=O)(CN)N=S | 75 ± 2 | -12 ± 2 |

* * *

O=S(Cl)(CCl)=[O+]CO

| product | barrier (kcal/mol) | reaction energy (kcal/mol) |
|---|---|---|
| OC[O+]=S(O)(Cl)=CCl | 72 ± 1 | 42 ± 1 |